Computed reactions and their energies (electronic energies, gas phase; relative to separate molecules; products apart, ions in contact; closed-shell steps only; machine-learned potential)

product, reaction energy (eV)

S=C1CCC=N1
C=C/N=C1\CS1	1.28 ± 0.02
SC1=CCC=N1	0.17 ± 0.02
C=CCN=C=S	0.23 ± 0.02
S=C1CC2CN12	1.70 ± 0.02
SC1=NC=CC1	0.05 ± 0.02

* * *

CC(=O)OCC(CF)C(=O)[O-]
C=CCF.CC(=O)[O-].O=C=O	0.40 ± 0.03
CC(=O)OC/C(CF)=C(\[O-])O	0.62 ± 0.03
CC(=O)OC/C(CF)=C(/[O-])O	0.63 ± 0.03
CC(=O)[O-].O=C1OCC1CF	0.79 ± 0.03

* * *

CC(O)C(=O)[O-]
C/C(O)=C(/[O-])O	1.53 ± 0.01
CC1=C([O-])O1.O	2.75 ± 0.01
CC(=O)C(=O)[O-].[H][H]	1.09 ± 0.01

* * *

CC(C)(C)CCC(=O)[O-]
CC(C)(C)C/C=C(\[O-])O	0.92 ± 0.02
C=CC(C)(C)C.O=[C-]O	2.60 ± 0.02
CCC(C)(C)CC(=O)[O-]	-0.01 ± 0.02
C.CC(C)=CCC(=O)[O-]	0.70 ± 0.02
C=C([O-])OCC(C)(C)C	1.43 ± 0.02

* * *

C=NC=C=C1CO1
C1=NC/C1=C1/CO1	-0.47 ± 0.02
C1#CCOCN=C1	-0.37 ± 0.02
C=[N+]=CC#CC[O-]	1.62 ± 0.09
C1#COCCN=C1	-0.06 ± 0.02
C=[N+]1C=C=C([O-])C1	-0.30 ± 0.02
C=N/C=C1/CC1=O	-0.82 ± 0.02

* * *

CC1CN=NS1.OCC1=CC1S
C[C@H]1C=NN([C@@H]2[C@@H](S)[C@H]2CO)S1	-1.64 ± 0.04
C[C@H]1C=NN([C@]2(CO)C[C@H]2S)S1	-1.72 ± 0.04
C[C@H](S)C/N=N\S[C@@H]1C=C1CO	-0.10 ± 0.04
C[C@H]1C=NN([C@H]2[C@@H](S)[C@@H]2CO)S1	-1.58 ± 0.04

* * *

O=N[C@](F)(Br)[C@]1(Cl)CO1
O=C(Cl)CO/N=C(\F)Br	-1.58 ± 0.03
O=NC(F)(Br)C(=O)CCl	-0.86 ± 0.03
O=C(Cl)CO/N=C(/F)Br	-1.68 ± 0.03
O=N[C@@]1(F)OC[C@@]1(Cl)Br	-0.30 ± 0.03

* * *

C/C(=C\S)N(C)C(C)F
C[C@H](F)N(C)[C@@]1(C)CS1	-0.01 ± 0.03
C=C(C=S)N(C)C(C)F.[H][H]	1.47 ± 0.03
C=CF.CN/C(C)=C/S	1.11 ± 0.03
C/C(=N\[C@H](C)F)[C@H](C)S	-0.41 ± 0.03

* * *

N=C=C1COC1
C=C=C=N.C=O	0.78 ± 0.02
C1=NC12COC2	0.57 ± 0.02
N#CC1=COC1.[H][H]	0.28 ± 0.02
C=C(C#N)CO	-1.81 ± 0.02

* * *

CC1=NC(O)CNC1
CC(=N)CNCC=O	0.47 ± 0.02
C=C1CNCC(O)N1	0.24 ± 0.02
CC1=N[C-](O)C[NH2+]C1	2.55 ± 0.03
C=C1CNCC=N1.O	0.80 ± 0.02
CNC/C(C)=N\C=O	0.33 ± 0.02

* * *

COC(=O)CC(Oc1ccccc1)C(=O)[O-]
CO/C([O-])=C\C(Oc1ccccc1)C(=O)O	0.79 ± 0.03
COC(=O)CC([O-])C(=O)Oc1ccccc1	1.22 ± 0.03

* * *

CC(C)C(C)C(=O)[O-]
C/C(=C(/[O-])O)C(C)C	1.10 ± 0.02
C/C(=C(\[O-])O)C(C)C	1.11 ± 0.02
C/C=C(\[O-])O.C=CC	2.05 ± 0.01
C[CH-]C(C)C.O=C=O	2.98 ± 0.09
C=CC(C)C.O=[C-]O	2.78 ± 0.02
C/C=C(\[O-])OC(C)C	1.50 ± 0.01
CO/C([O-])=C/C(C)C	1.65 ± 0.01